Calculated reaction path (gas phase, electronic energies; ±0.6 kcal/mol)

NCC(C=S)C1=CCNC1 → N=CC(CS)C1=CCNC1

22
reactant, positions in Å
N 1.4 2.9 -0.2
C 1.0 1.5 -0.6
C 0.2 0.9 0.6
C -1.1 1.6 0.8
S -1.5 2.4 2.1
C -0.1 -0.6 0.3
C 0.2 -1.6 1.1
C -0.3 -2.9 0.6
N -0.7 -2.5 -0.8
C -0.8 -1.1 -0.9
H 0.7 3.5 0.0
H 1.9 3.3 -1.0
H 1.8 0.9 -0.9
H 0.3 1.5 -1.5
H 0.8 1.0 1.5
H -1.8 1.6 -0.0
H 0.6 -1.5 2.1
H 0.4 -3.7 0.6
H -1.2 -3.2 1.1
H 0.1 -2.8 -1.4
H -0.3 -0.7 -1.9
H -1.8 -0.8 -1.0

22
transition state, 41.2 kcal/mol above the reactant
N 1.5 2.8 -0.1
C 0.8 1.6 -0.5
C 0.2 0.8 0.6
C -1.1 1.7 0.4
S -1.3 3.1 1.3
C -0.0 -0.6 0.3
C 0.3 -1.6 1.1
C -0.1 -3.0 0.5
N -0.4 -2.6 -0.9
C -0.6 -1.2 -1.0
H 1.0 3.2 0.7
H 1.7 3.4 -0.8
H 1.1 1.2 -1.4
H -0.5 2.1 -0.8
H 0.6 1.0 1.6
H -1.9 1.2 -0.1
H 0.6 -1.5 2.2
H 0.6 -3.7 0.6
H -1.0 -3.4 1.0
H 0.4 -2.8 -1.4
H -0.2 -0.8 -1.9
H -1.7 -0.9 -1.0

22
product, -4.5 kcal/mol relative to the reactant
N 2.0 2.4 0.2
C 1.1 1.6 -0.3
C 0.1 0.9 0.6
C -1.3 1.6 0.4
S -1.3 3.2 1.3
C 0.0 -0.6 0.2
C 0.3 -1.6 1.0
C -0.0 -2.9 0.3
N -0.3 -2.5 -1.1
C -0.6 -1.0 -1.1
H -0.1 3.6 1.0
H 2.6 2.8 -0.5
H 1.0 1.5 -1.4
H -1.5 1.7 -0.6
H 0.5 1.0 1.6
H -2.0 1.0 0.9
H 0.7 -1.5 2.0
H 0.8 -3.6 0.3
H -0.9 -3.4 0.7
H 0.5 -2.7 -1.7
H -0.1 -0.6 -2.0
H -1.6 -0.9 -1.1

Bond lengths, start to saddle to product (Å; atoms in order): N1–H11 1.01, 1.03, 2.56; C2–H14 1.10, 1.45, 2.66; C4–H14 2.67, 1.31, 1.09; S5–H11 3.15, 2.36, 1.34


C=[N+]([O-])[O-].OB(O)[SiH2]Cl → C=[N+]([O-])O[SiH2]B(O)O.[Cl-] (substitution at silicon)

15
reactant, positions in Å
Si 0.6 0.8 -1.4
Cl 2.5 1.6 -1.3
B -0.6 1.9 -0.0
O -1.1 3.1 -0.5
O -0.7 1.5 1.2
H 0.1 1.1 -2.8
H 0.7 -0.6 -1.2
H -1.6 3.5 0.2
H -0.4 0.6 1.4
C 0.3 -2.9 0.7
N -0.3 -1.7 0.8
O -1.4 -1.4 0.3
O 0.3 -0.8 1.5
H 1.3 -3.0 1.2
H -0.2 -3.6 0.1

15
transition state, 10.6 kcal/mol above the reactant
Si -0.3 0.4 -1.1
Cl 2.1 0.2 -0.8
B -0.6 2.0 0.1
O -0.8 3.3 -0.3
O -0.5 1.9 1.5
H 0.1 0.8 -2.4
H -1.6 -0.1 -1.5
H -0.9 3.9 0.4
H -0.4 0.9 1.7
C 1.0 -2.5 0.7
N -0.1 -2.0 0.2
O -1.0 -2.7 -0.3
O -0.3 -0.7 0.4
H 1.7 -1.8 1.1
H 1.2 -3.6 0.7

15
product, -8.9 kcal/mol relative to the reactant
Si -0.7 0.3 -0.9
Cl 2.6 0.2 1.1
B -0.4 2.1 0.1
O -1.4 3.1 -0.2
O 0.6 2.4 0.9
H 0.4 -0.1 -1.7
H -1.9 0.3 -1.6
H -1.1 3.9 0.3
H 1.3 1.7 1.0
C 0.7 -2.6 0.5
N -0.5 -2.2 0.0
O -1.3 -2.8 -0.7
O -0.8 -0.9 0.4
H 1.3 -1.8 1.0
H 0.9 -3.6 0.2

Bond lengths, start to saddle to product (Å; atoms in order): Si1–Cl2 2.10, 2.38, 3.81; Si1–O13 3.35, 1.82, 1.69


C=CC(CCO)OC(C)=O → CC(=O)OC/C=C/CCO ([3,3] sigmatropic shift)

22
reactant, positions in Å
C -1.8 -1.2 -1.9
C -1.5 -1.1 -0.6
C -0.1 -0.5 -0.2
O -0.3 0.7 0.5
C -0.4 1.8 -0.3
O -0.4 1.8 -1.5
C -0.7 3.1 0.5
C 0.6 -1.4 0.8
C 1.9 -0.9 1.2
O 2.8 -0.9 0.1
H -2.8 -1.6 -2.2
H -1.1 -0.9 -2.7
H -2.2 -1.3 0.2
H 0.5 -0.4 -1.1
H -0.8 3.9 -0.2
H 0.2 3.3 1.1
H -1.5 2.9 1.1
H 0.6 -2.4 0.4
H -0.1 -1.5 1.7
H 2.3 -1.6 2.0
H 1.9 0.1 1.6
H 3.0 -1.8 -0.2

22
transition state, 43.0 kcal/mol above the reactant
C -1.5 -0.3 -2.0
C -1.2 -1.0 -0.8
C 0.2 -0.9 -0.4
O 0.2 1.0 0.1
C -0.7 1.7 -0.3
O -1.3 1.6 -1.4
C -1.3 2.8 0.6
C 0.7 -1.5 0.8
C 2.1 -1.1 1.2
O 3.0 -1.5 0.2
H -2.5 -0.2 -2.3
H -0.7 -0.2 -2.7
H -1.9 -1.3 -0.1
H 0.9 -0.7 -1.2
H -1.6 3.6 0.1
H -0.5 3.1 1.3
H -2.1 2.3 1.2
H 0.6 -2.6 0.7
H -0.0 -1.2 1.7
H 2.4 -1.5 2.1
H 2.1 0.0 1.2
H 3.1 -2.4 0.2

22
product, 1.5 kcal/mol relative to the reactant
C -1.3 0.2 -1.5
C -1.0 -0.7 -0.4
C 0.2 -1.3 -0.3
O 0.5 2.0 -0.9
C -0.6 2.3 -0.7
O -1.7 1.5 -1.0
C -1.1 3.6 -0.1
C 0.5 -2.3 0.8
C 1.8 -1.9 1.5
O 2.9 -1.9 0.7
H -2.2 -0.0 -2.1
H -0.5 0.4 -2.2
H -1.8 -1.0 0.3
H 1.0 -1.1 -1.0
H -1.6 4.2 -0.8
H -0.2 4.2 0.3
H -1.8 3.4 0.7
H 0.7 -3.3 0.4
H -0.3 -2.4 1.5
H 1.9 -2.5 2.4
H 1.7 -0.9 1.9
H 3.1 -2.8 0.5

Bond lengths, start to saddle to product (Å; atoms in order): C3–O4 1.45, 2.01, 3.42; C1–O6 3.35, 1.99, 1.44